Computed reactions, easiest found (electronic energies, gas phase; relative to separate molecules; products apart, ions in contact; closed-shell steps only)

From CC1=C(CO)B1.ONCF
1. C[C@@H]1B[C@@]1(CO)ONCF; barrier 60.4 ± 0.7 kcal/mol; reaction energy 8.7 ± 0.7 kcal/mol  (addition)

* * *

From C=NC(N)/C(=C\O)CC
1. CC[C@@]1(C=O)CN[C@@H]1N; barrier 38.5 ± 0.7 kcal/mol; reaction energy 0.9 ± 0.6 kcal/mol
2. C=N[C@@H](N)[C@@H](C=O)CC; barrier 51.0 ± 0.6 kcal/mol; reaction energy -3.7 ± 0.6 kcal/mol
3. C/N=C/N.CC=C=CO; barrier 68.9 ± 0.6 kcal/mol; reaction energy 31.9 ± 0.6 kcal/mol
4. C/C=C1\[C@@H](O)CN[C@@H]1N; barrier 69.6 ± 2.1 kcal/mol; reaction energy -7.8 ± 0.6 kcal/mol
5. CC[C@@H]1C(N)=NC[C@H]1O; barrier 79.3 ± 0.6 kcal/mol; reaction energy -26.7 ± 0.6 kcal/mol
6. C=N[C@@H]1N[C@@]1(CC)CO; barrier 89.4 ± 0.6 kcal/mol; reaction energy 13.7 ± 0.6 kcal/mol

* * *

From C[C@@H]1CS[C@@H](C)[C@@]1(C)Br
1. Br.CC1=C(C)C(C)SC1; barrier 45.9 ± 0.6 kcal/mol; reaction energy 17.2 ± 0.7 kcal/mol  (loss of hydrogen bromide)
2. C[C@@H]1SC[C@H](Br)C1(C)C; barrier 59.3 ± 0.7 kcal/mol; reaction energy -0.6 ± 0.6 kcal/mol
3. C=C[C@@](C)(Br)[C@H](C)CS; barrier 70.2 ± 0.6 kcal/mol; reaction energy 22.8 ± 0.6 kcal/mol
4. C[C@@H]1CSCC[C@@]1(C)Br; barrier 96.3 ± 0.6 kcal/mol; reaction energy -1.2 ± 0.6 kcal/mol

* * *

From CC1=C(C)NOC1
1. CC(=N)C(C)C=O; barrier 38.7 ± 2.1 kcal/mol; reaction energy -38.6 ± 0.5 kcal/mol

* * *

From CB(C)B(C)O.CC(Br)C1=NS1
1. CB(O)C(C)(Br)C1=NS1.CBC; barrier 35.8 ± 0.8 kcal/mol; reaction energy -14.1 ± 0.8 kcal/mol

* * *

From CN1C=C=C(N)CCC1
1. CN1C=CC(=N)CCC1; barrier 35.7 ± 0.6 kcal/mol; reaction energy -30.5 ± 0.6 kcal/mol  ([1,3] hydrogen shift)
2. C[NH+]1C=[C-]C(N)=CCC1; barrier 44.5 ± 0.7 kcal/mol; reaction energy 32.6 ± 0.6 kcal/mol  (hydrogen shift)
3. C=CC/C(N)=C/C=N/C; barrier 62.9 ± 0.6 kcal/mol; reaction energy -24.4 ± 0.6 kcal/mol

* * *

From C=NC[Si](C)(S)CS
1. C=[NH+]C[Si](C)([S-])CS; barrier 15.1 ± 0.6 kcal/mol; reaction energy 12.1 ± 0.6 kcal/mol  ([1,4] hydrogen shift)
2. C=[N+](C)[Si](C)([S-])CS; barrier 37.2 ± 0.6 kcal/mol; reaction energy -9.0 ± 0.6 kcal/mol
3. C=NC[Si](C)([S-])[SH+]C; barrier 54.9 ± 0.6 kcal/mol; reaction energy 7.5 ± 0.6 kcal/mol
4. C.C=NC[Si](=S)CS; barrier 56.0 ± 0.6 kcal/mol; reaction energy 26.7 ± 0.6 kcal/mol  (loss of methane)
5. C=NCC[Si](C)(S)S; barrier 73.2 ± 0.6 kcal/mol; reaction energy -19.1 ± 0.6 kcal/mol

* * *

From CCC(=C=C(C)N)NCl
1. CCC1=NC/1=C(/C)N.Cl; barrier 36.7 ± 2.1 kcal/mol; reaction energy 5.1 ± 0.6 kcal/mol  (loss of hydrogen chloride)
2. CCC(/C=C(/C)N)=N\Cl; barrier 41.1 ± 0.6 kcal/mol; reaction energy -33.8 ± 0.6 kcal/mol  ([1,3] hydrogen shift)
3. CC/C(=C\C(C)=N)NCl; barrier 46.0 ± 0.6 kcal/mol; reaction energy -18.0 ± 0.6 kcal/mol  ([1,3] hydrogen shift)
4. CC[NH+]=C=C=C(C)N.[Cl-]; barrier 62.5 ± 0.6 kcal/mol; reaction energy -17.0 ± 0.7 kcal/mol  (loss of chloride)